Calculated barriers (gas phase, no zero-point energy; closed-shell steps only; from a machine-learned potential, ±3 kJ/mol)

{"reactant": "C[C@@H]1CCCO[C@]1(C)[SiH3]", "reactions_kj_mol": [{"product": "C[C@@H]1CCCO[SiH2][C@H]1C", "barrier": 239}, {"product": "C=C([SiH3])C(C)CCCO", "barrier": 271}, {"product": "C/C([SiH3])=C(\\C)CCCO", "barrier": 340}, {"product": "C=CC[C@@H](C)[C@](C)(O)[SiH3]", "barrier": 342}]}

{"reactant": "N[C@@H]1C[C@@](N)(F)C[C@@H]1O", "reactions_kj_mol": [{"product": "F.N=C1C[C@@H](N)[C@@H](O)C1", "barrier": 170, "type": "loss of hydrogen fluoride"}, {"product": "N[C@H]1C=C[C@](N)(F)C1.O", "barrier": 287, "type": "loss of water"}, {"product": "C[C@](N)(F)C[C@@H](N)C=O", "barrier": 379}, {"product": "NCCC(N)(F)CC=O", "barrier": 408}, {"product": "N=CCC(N)(F)CCO", "barrier": 419}, {"product": "C[C@@H](N)[C@@H](O)CC(=N)F", "barrier": 423}]}

{"reactant": "CNC(=S)C(C)=O", "reactions_kj_mol": [{"product": "C/N=C1\\SC1(C)O", "barrier": 157}, {"product": "C/N=C(/S)C(C)=O", "barrier": 191, "type": "[1,3] hydrogen shift"}, {"product": "C=C(O)C(=S)NC", "barrier": 301, "type": "[1,3] hydrogen shift"}, {"product": "C/N=C(\\S)C(C)=O", "barrier": 334}]}